Lowest calculated barriers found (gas phase, no zero-point energy; ±0.6 kcal/mol)

{
 "reactant": "CC1(N)C=CC(O)=N1",
 "reactions_kcal_mol": [
  {
   "product": "CC1C=C(O)N=C1N",
   "reaction_energy": -2.1,
   "barrier": 41.6,
   "type": "[1,5] shift of a group"
  },
  {
   "product": "CC1=NC(O)=CC1N",
   "reaction_energy": 8.9,
   "barrier": 43.1,
   "type": "[1,5] shift of a group"
  },
  {
   "product": "CC(=N)/C=C\\C(=N)O",
   "reaction_energy": 12.1,
   "barrier": 64.4
  }
 ]
}